Calculated reactions, lowest barriers found (gas phase, no zero-point energy; relative to separate molecules; products apart, ions in contact; closed-shell steps only)

Reactions of OCN(O)C(O)C(O)(S)S

| product | reaction energy (kcal/mol) | barrier (kcal/mol) |
|---|---|---|
| OCN(O)C(O)C(O)=S.S | 10.6 ± 0.7 | 37.5 ± 0.8 |
| O.OCN(O)C(O)C(=S)S | 6.9 ± 0.7 | 39.4 ± 0.7 |
| O.OC/N=C(\O)C(O)(S)S | -29.9 ± 0.7 | 66.6 ± 0.7 |
| O=CC(O)(S)S.OCNO | 17.1 ± 0.7 | 77.1 ± 0.7 |


Reactions of COC(=O)C(Cl)CCP(C)C

| product | reaction energy (kcal/mol) | barrier (kcal/mol) |
|---|---|---|
| COC(=O)/C=C/CP(C)C.Cl | 13.2 ± 0.8 | 61.6 ± 0.8 |
| C=CP(C)C.CO/C(O)=C\Cl | 55.4 ± 0.8 | 67.5 ± 0.8 |
| C=O.CP(C)CCC(Cl)C=O | 34.5 ± 0.8 | 81.0 ± 0.8 |
| C=O.CP(C)CCC(Cl)[C]O | 81.2 ± 0.8 | 105.9 ± 0.8 |


Reactions of CN(C)CCC(O)Cl

| product | reaction energy (kcal/mol) | barrier (kcal/mol) |
|---|---|---|
| CN(C)CCC=O.Cl | 13.2 ± 0.6 | 35.2 ± 0.6 |
| C[NH+](C)C/C=C/O.[Cl-] | 4.2 ± 0.6 | 48.8 ± 0.6 |
| CN(C)C/C=C/O.Cl | 21.9 ± 0.6 | 50.0 ± 0.6 |
| C=CC(O)Cl.CNC | 24.2 ± 0.6 | 59.8 ± 0.6 |
| CN(C)CC(Cl)CO | 4.0 ± 0.6 | 72.2 ± 0.6 |
| CN(C)C/C=C/Cl.O | 18.5 ± 0.6 | 79.7 ± 0.6 |
| CCN(C)C.O=CCl | 14.1 ± 0.6 | 93.3 ± 0.6 |


Reactions of C=CCON.SC(Br)N1CC1

| product | reaction energy (kcal/mol) | barrier (kcal/mol) |
|---|---|---|
| Br.C/C=C/ON.S=CN1CC1 | 13.5 ± 0.8 | 38.5 ± 0.8 |
| C[C@H](CON)S[C@H](Br)N1CC1 | -26.7 ± 0.8 | 50.8 ± 2.2 |
| NOCCCSC(Br)N1CC1 | -25.6 ± 0.8 | 54.4 ± 0.8 |